Isomers, calculated energies in kcal/mol (gas phase, electronic energies; best shapes found; from a machine-learned potential, ±0.5 kcal/mol)

C=CC/C=C(/C)Br  0.0
C=C(Br)[C@H]1C[C@@H]1C  5.5
C[C@H](Br)[C@@H]1C=CC1  6.2